Easiest reactions found, calculated (gas phase, electronic energies; products apart; closed-shell steps only; from a machine-learned potential)

reaction, barrier, reaction energy (kcal/mol)
N#CC(N)([SiH3])Cc1ccc(C(F)(F)F)cc1 -> C=C1C=CC(C(F)(F)F)=CC1.N#CC(N)=[SiH2] | 76.7 ± 1.1 | +68.5 ± 1.1
CN1COC(=O)C(O)=C1N -> C[NH+]1COC([O-])=C(O)C1=N | 63.9 ± 0.7 | +32.0 ± 0.7
CN1COC(=O)C(O)=C1N -> CN(C=O)/C(N)=C(/O)C=O | 68.4 ± 0.7 | +3.9 ± 0.7
CN1COC(=O)C(O)=C1N -> C[N+]1=COC([O-])=C(O)C1N | 79.7 ± 0.7 | +33.4 ± 0.7
C[Si@@H]1C[C@H](C#N)P1F -> C[SiH]1CC=C=NP1F | 52.2 ± 0.6 | +18.5 ± 0.6
C[Si@@H]1C[C@H](C#N)P1F -> C[SiH2]C/C(C#N)=P/F | 66.1 ± 0.6 | +6.5 ± 0.6
C[Si@@H]1C[C@H](C#N)P1F -> C[Si]1=PC(C#N)C1.F | 69.7 ± 0.6 | +33.4 ± 0.6
C[Si@@H]1C[C@H](C#N)P1F -> C/[Si](CCC#N)=P\F | 73.5 ± 0.6 | +11.5 ± 0.6
C[Si@@H]1C[C@H](C#N)P1F -> C[SiH]1CC(=C=N)P1F | 84.2 ± 0.6 | +19.4 ± 0.6
C[Si@@H]1C[C@H](C#N)P1F -> N=C1C[Si@@H]2C[C@H]1P2F | 94.7 ± 0.6 | +5.0 ± 0.6
CC1=NCB/C1=C(\C)Cl -> CC1=[N+]=C[BH2-]/C1=C(\C)Cl | 29.8 ± 0.6 | +27.8 ± 0.6
CC1=NCB/C1=C(\C)Cl -> C[C@@]1(Cl)[C@H]2BC=N[C@]21C | 54.4 ± 2.1 | +16.0 ± 0.6
CC1=NCB/C1=C(\C)Cl -> C=C=C1BCN=C1C.Cl | 63.1 ± 0.7 | +28.8 ± 0.6
CC1=NCB/C1=C(\C)Cl -> C=C1NCB/C1=C(\C)Cl | 67.4 ± 0.6 | +7.4 ± 0.6
CC1=NCB/C1=C(\C)Cl -> CC1=C(C(C)Cl)BC=N1 | 78.0 ± 2.1 | +13.8 ± 0.6